Calculated relative energies of isomers, kJ/mol (gas phase, electronic energies; best shapes found; ±1.2 kJ/mol)

isomer,energy
COC(C)C(C)=O,0
C=C(OC)C(C)O,43
C=C(O)C(C)OC,46
C/C=C(\O)COC,49